Isomers, calculated energies in kcal/mol (electronic energies, gas phase; best shapes found; from a machine-learned potential, ±0.6 kcal/mol)

isomer,energy
C=C=C=C(O)C(C)=O,0
C=C=C1OC(C)C1=O,11
C=C1[C]OC(C)=C1O,27
C=C=C1OC(C)=C1O,32
CC#COC(C)=C=O,34

isomer,energy
N=C1CNO1,0
CNOC#N,4
NC1=CNO1,15

isomer,energy
CC1NC[SiH2]O1,0
C1CO[SiH2]CN1,5
OC/C=N/C[SiH3],44
O=CCNC[SiH3],45
OC/C=N\C[SiH3],50
O/C=C/NC[SiH3],52
[SiH3]CNC1CO1,61
OC[CH-]/[NH+]=C/[SiH3],72

isomer,energy
CC(=O)[C@]1(N)CC[C@H]1C,0
C=C(O)[C@]1(N)CC[C@H]1C,10
C[C@@H]1CC[C@]12N[C@@]2(C)O,21

isomer,energy
NCC1=NCOC1=O,0
O=C=NC/C=N/CO,16
O=C1NC/C1=N/CO,22
OC/N=C1/CN=C1O,40
O/C=N/C1=C(O)NC1,41
O=CN1C/C1=N/CO,48
OC12NCC1=NCO2,49

isomer,energy
C/C=C(/C)O[SiH3],0
CCC(=O)C[SiH3],9
C/C=C(\O)C[SiH3],21
C=C(O)C(C)[SiH3],23

isomer,energy
CCSC1=CCNC1N,0
CCSC(/C=C/N)=C/N,3
CCS/C=C/CNC=N,4
CCS/C(C=N)=C/CN,10
CCS/C(=C/N)C1CN1,18
CCSC1=CNC1CN,26
CCS/C(=[C-]/C[NH3+])C=N,72

isomer,energy
C=C=C(C=C=N)C(C)C(C)=O,0
C=C=C1C(=C=N)O[C@H](C)[C@@H]1C,11
C=C=C(C#CN)C(C)C(C)=O,12
CC(=O)C(C)C1=C(C)C1=C=N,25

isomer,energy
O=C=CN/C=[BH-]\C#[O+],0
O=C1C(=[OH+])[BH-]2C3C1N23,3
O=C1[BH-](C#[O+])C2NC12,3
O=CC1C2[BH-](C#[O+])N12,5
O=C1B[C@H]2N[C@H]2C1=O,6
O=C1[BH2-][N+]2=CC2C1=O,30

isomer,energy
N#CC(=O)ON(Cl)C(=O)F,0
N#CC(=O)OC(F)(Cl)N=O,4
O=N/N=C1/C(=O)OC1(F)Cl,18
N#CC(=O)OO/N=C(/F)Cl,48